Isomers, calculated energies in kcal/mol (gas phase, electronic energies; best shapes found; from a machine-learned potential, ±0.6 kcal/mol)

C=C1CN=CC1C(Cl)(Cl)CC  0.0
C=C=C(CN=C)C(Cl)(Cl)CC  35.2
C=NCCC#CC(Cl)(Cl)CC  36.5
C=NC1C(C)=C1C(Cl)(Cl)CC  43.2

O=C1NCC(O)=C1Cl  0.0
O=C1O[C@@]2(CN2)[C@@H]1Cl  41.0
O=C=C(Cl)C1(O)CN1  56.5

NCC(CC=O)N=O  0.0
O=NNC/C=C/CO  6.2
NC/C(=C/CO)N=O  7.8
C=CC(CN)ON=O  15.3
NC/C=C/CON=O  16.6

C=CC(CCC)N=[N+]=[N-]  0.0
CCC/C=C/CN=[N+]=[N-]  0.1
CCC/C=C/C=N/N=N  5.7

CS(=O)(=O)C[C@@H]1N=N[C@H]2C[C@H]21  0.0
CS(=O)(=O)C[C@@H]1[C@H]2CC=NN21  0.9
CS(=O)(=O)C/C=C/C=C/N=N  6.2
CS(=O)(=O)C/C=C/C=C\N=N  6.8
CS(=O)(=O)C/C=C/CC=[N+]=[N-]  7.2
C=S(=O)(O)C/C=C/CC=[N+]=[N-]  53.9

C[C@@H](N)[C@@H](C(=O)O)[C@@H](C)O  0.0
C[C@@H](N)[C@@H]1[C@@H](C)OC1(O)O  16.8
C[C@@H](N)C(=C(O)O)[C@@H](C)O  19.0

CC1COC(Cl)=C1CN  0.0
CC1C=C(Cl)NCOC1  1.0
CC(C#CCl)COCN  36.7

C/C=C/C(C)=N/[SiH3]  0.0
C/C=C\C(C)=N/[SiH3]  2.6
C/C=C\C(C)=N\[SiH3]  2.9
CC1=CC(C)N1[SiH3]  14.0
CC1=N[C@@H](C)[C@@H]1[SiH3]  16.4
C=C=CC(C)N[SiH3]  20.4

CS(=O)/C=C/COO  0.0
[CH2-][S+](O)/C=C/COO  30.7
C[S+](O)/[C-]=C/COO  38.9

CC1=CCC(F)=C1C=O  0.0
CC1=CC=C(F)/C1=C\O  3.4
CC1=C(C=O)C(F)C=C1  3.9
CC1=CC(F)C=C1C=O  4.4
CC1=CC=C(F)C1C=O  5.2
C=C1C=CC(F)/C1=C/O  9.6
CC1=C[C@@H]2OC=C1[C@H]2F  72.5